Calculated reactions (electronic energies, gas phase; relative to the pair in contact; ±3 kJ/mol)

Reactions of C#CCS(=O)(=O)Cl.CC(=O)[O-]

| product | barrier (kJ/mol) | kind |
|---|---|---|
| C#CC=S(=O)([O-])Cl.CC(=O)O | 26 | hydrogen transfer between molecules |
| CC(=O)O.[C-]#CCS(=O)(=O)Cl | 41 | hydrogen transfer between molecules |
| CC(=O)O/C=[C-]\CS(=O)(=O)Cl | 85 | addition |
| C#CCOC(C)=O.O=S([O-])Cl | 94 | substitution at carbon |
| [CH-]=C(CS(=O)(=O)Cl)OC(C)=O | 116 | addition |